Calculated reactions, lowest barriers found (electronic energies, gas phase; relative to separate molecules; products apart, ions in contact)

Reactant: N[C@H](S)[C@H](N)CC1=C[C@H]1O
Product: N[C@H](CC1=C[C@H]1O)[C@H]([NH3+])[S-]
Barrier: 1.41 ± 0.03 eV
Reaction energy: 0.74 ± 0.03 eV

Reactant: N[C@H](S)[C@H](N)CC1=C[C@H]1O
Product: N=C[C@H](N)CC1=C[C@H]1O.S
Barrier: 1.77 ± 0.03 eV
Reaction energy: 0.75 ± 0.03 eV

Reactant: N[C@H](S)[C@H](N)CC1=C[C@H]1O
Product: C=C(C=O)C[C@@H](N)[C@H](N)S
Barrier: 1.85 ± 0.03 eV
Reaction energy: -1.58 ± 0.03 eV

* * *

Reactant: C=C1N=C(C)C1=O.OC#CCCS
Product: CC1=NC(C)(C(=C=O)CCS)C1=O
Barrier: 0.72 ± 0.04 eV
Reaction energy: -2.50 ± 0.04 eV

* * *

Reactant: C/C(O)=N/C(N)(C#N)C[SiH3]
Product: C#N.CC(=O)/N=C(/N)C[SiH3]
Barrier: 1.15 ± 0.03 eV
Reaction energy: 0.15 ± 0.03 eV

Reactant: C/C(O)=N/C(N)(C#N)C[SiH3]
Product: CC1=NC(N)(C[SiH3])C(=N)O1
Barrier: 2.12 ± 0.03 eV
Reaction energy: -0.18 ± 0.03 eV

Reactant: C/C(O)=N/C(N)(C#N)C[SiH3]
Product: C=C(O)NC(N)(C#N)C[SiH3]
Barrier: 3.19 ± 0.03 eV
Reaction energy: 0.65 ± 0.03 eV

* * *

Reactant: C=C(C)C(=O)C(F)C(=C)C
Product: C[C@@]12C[C@@](C)(C1)[C@H](F)C2=O
Barrier: 2.11 ± 0.09 eV
Reaction energy: -0.45 ± 0.03 eV

Reactant: C=C(C)C(=O)C(F)C(=C)C
Product: C=C1CC(C)(C)C(=O)C1F
Barrier: 2.22 ± 0.03 eV
Reaction energy: -0.65 ± 0.03 eV

* * *

Reactant: CC=C=CPC
Product: C#CCC.C=P
Barrier: 2.02 ± 0.02 eV
Reaction energy: 1.39 ± 0.02 eV

Reactant: CC=C=CPC
Product: C/C=C\C=P\C
Barrier: 2.04 ± 0.02 eV
Reaction energy: -0.62 ± 0.02 eV

Reactant: CC=C=CPC
Product: C#CC(C)PC
Barrier: 2.45 ± 0.02 eV
Reaction energy: 0.14 ± 0.02 eV

Reactant: CC=C=CPC
Product: CCC1=CP1C
Barrier: 2.55 ± 0.09 eV
Reaction energy: 0.01 ± 0.02 eV

Reactant: CC=C=CPC
Product: C/C=C(/C)C=P
Barrier: 3.48 ± 0.02 eV
Reaction energy: -0.53 ± 0.02 eV

* * *

Reactant: N[C@]1(Cl)CCN1[C@H](F)[SiH3]
Product: Cl.N=C1CCN1C(F)[SiH3]
Barrier: 0.53 ± 0.03 eV
Reaction energy: 0.29 ± 0.03 eV

Reactant: N[C@]1(Cl)CCN1[C@H](F)[SiH3]
Product: N=C1CC[NH+]1C(F)[SiH3].[Cl-]
Barrier: 2.40 ± 0.03 eV
Reaction energy: 1.08 ± 0.03 eV

Reactant: N[C@]1(Cl)CCN1[C@H](F)[SiH3]
Product: FCN1CCC1(Cl)N[SiH3]
Barrier: 2.84 ± 0.03 eV
Reaction energy: -0.76 ± 0.03 eV

Reactant: N[C@]1(Cl)CCN1[C@H](F)[SiH3]
Product: C=C.N/C(Cl)=N\C(F)[SiH3]
Barrier: 3.21 ± 0.03 eV
Reaction energy: 0.51 ± 0.03 eV